[1,4] hydrogen shift: 12 computed examples (gas phase, electronic energies; closed-shell steps only)

(barrier, reaction energy; kJ/mol)
CC1CCNC1=C=O → CC1CC=[NH+]/C1=C/[O-]: 255 ± 2, +21 ± 2
C/N=C/C(=O)NO → C/[NH+]=C/C([O-])=N/O: 118 ± 2, +70 ± 2
C=C(SC)C(C)(C)O → C/[S+]=C(/C)C(C)(C)[O-]: 244 ± 2, +229 ± 2
CCC(=O)C(=S)CF → C/C=C(\[O-])C(=[SH+])CF: 226 ± 9, +155 ± 9
C=C/C(O)=C\N(C)CN → C/C=C([O-])/C=[N+](\C)CN: 194 ± 3, +25 ± 3
Cc1nccn1O → CC1=NCC=[N+]1[O-]: 376 ± 2, +46 ± 2
C=CN(O)C(O)CO → C/C=[N+](\[O-])C(O)CO: 135 ± 2, -41 ± 2
C/C(=C\N)C(C)N=O → C=C(C=[NH2+])C(C)N[O-]: 210 ± 9, +113 ± 9
CCC(=C(C)C)N(N)N → CC/C(C(C)C)=[N+](/[NH-])N: 172 ± 3, +31 ± 3
CCOC1(C#CSC)CO1 → C=[S+]/[C-]=C/C1(OCC)CO1: 286 ± 3, +144 ± 3
C/C=N/C(=O)CN(C)C → CC/N=C(/[O-])C=[N+](C)C: 187 ± 3, +103 ± 3
[BH3-]N=[N+]=NCC(C)=O → [BH3-]NN=[N+]=CC(C)=O: 198 ± 3, -39 ± 2